Calculated reactions, lowest barriers found (electronic energies, gas phase; relative to separate molecules; from a machine-learned potential, ±3 kJ/mol)

reaction, barrier, reaction energy (kJ/mol)
C=CC/C=C/C=O.NO>>C=CCC(CC=O)NO,167,-72
C=CC/C=C/C=O.NO>>C=CCCC(C=O)ON,253,-56
C=CC/C=C/C=O.NO>>C=CCC(/C=C/O)ON,255,-27